Calculated reaction path (gas phase, electronic energies; machine-learned potential, ±0.03 eV)

CC(N)(Cl)[Si](C)(C)O → C=C(N)[Si](C)(C)O.Cl (loss of hydrogen chloride)

Reactant (Å):
C -2.083 0.071 -0.757
C -1.023 0.299 0.299
N -1.247 -0.532 1.418
Cl -1.179 2.145 0.767
Si 0.765 0.188 -0.337
C 1.018 -1.429 -1.204
C 1.902 0.374 1.121
O 0.984 1.362 -1.461
H -1.941 0.739 -1.602
H -3.077 0.246 -0.342
H -2.023 -0.962 -1.102
H -2.195 -0.474 1.765
H -0.602 -0.360 2.174
H 0.760 -2.259 -0.546
H 2.061 -1.542 -1.500
H 0.406 -1.499 -2.103
H 1.723 1.317 1.639
H 1.782 -0.441 1.837
H 2.939 0.363 0.785
H 0.710 2.241 -1.192

Transition state (Å), 0.94 eV above it:
C -2.020 0.324 -0.756
C -1.082 -0.157 0.156
N -1.420 -0.433 1.413
Cl -1.075 3.102 -0.323
Si 0.775 -0.133 -0.325
C 1.222 -1.776 -1.047
C 1.705 0.235 1.241
O 0.944 0.997 -1.473
H -1.656 1.605 -0.545
H -3.077 0.268 -0.510
H -1.771 0.250 -1.807
H -2.378 -0.372 1.716
H -0.718 -0.530 2.125
H 1.074 -2.582 -0.327
H 2.270 -1.778 -1.347
H 0.618 -1.987 -1.928
H 1.376 1.184 1.668
H 1.595 -0.549 1.992
H 2.770 0.320 1.021
H 0.524 1.855 -1.286

Product (Å), at 0.65 eV:
C -2.076 0.133 -0.788
C -1.125 -0.197 0.111
N -1.434 -0.664 1.383
Cl -0.931 3.295 0.028
Si 0.701 -0.173 -0.367
C 1.202 -1.829 -1.022
C 1.675 0.299 1.148
O 0.917 0.895 -1.594
H -1.445 2.117 -0.174
H -3.134 0.079 -0.553
H -1.799 0.394 -1.799
H -2.391 -0.553 1.679
H -0.777 -0.436 2.111
H 0.993 -2.611 -0.292
H 2.267 -1.852 -1.252
H 0.651 -2.057 -1.934
H 1.355 1.264 1.543
H 1.579 -0.446 1.940
H 2.735 0.373 0.902
H 0.712 1.815 -1.412

Bond lengths, start to saddle to product (Å; atoms in order): C1-H9 1.09, 1.35, 2.17; C2-Cl4 1.91, 3.29, 3.50; Cl4-H9 2.86, 1.62, 1.30


C/C=C(\N)CC#CBr → CC1C(N)=CC=C1Br

Reactant (Å):
C -0.319 1.166 -1.959
C -0.228 0.669 -0.546
C 0.246 -0.540 -0.229
N 0.640 -1.487 -1.185
C 0.331 -1.081 1.176
C -0.126 -0.162 2.213
C -0.504 0.590 3.076
Br -1.073 1.715 4.348
H 0.618 1.017 -2.503
H -1.105 0.656 -2.519
H -0.536 2.232 -1.985
H -0.585 1.297 0.255
H 1.394 -2.086 -0.887
H 0.830 -1.098 -2.094
H 1.367 -1.362 1.388
H -0.254 -2.002 1.230

Transition state (Å), 2.82 eV above it:
C -0.361 1.104 -2.010
C -0.145 0.676 -0.594
C 0.372 -0.528 -0.259
N 0.678 -1.516 -1.206
C 0.593 -0.895 1.121
C 0.091 -0.150 2.209
C -0.113 0.826 3.010
Br -1.518 1.200 4.152
H 0.541 0.976 -2.615
H -1.155 0.523 -2.486
H -0.641 2.153 -2.063
H -0.436 1.333 0.213
H 1.456 -2.104 -0.948
H 0.804 -1.156 -2.139
H 1.141 -1.801 1.349
H -0.611 -1.113 2.048

Product (Å), at -1.76 eV:
C 0.027 1.544 -0.846
C -0.576 0.351 -0.110
C 0.171 -0.938 -0.354
N 0.252 -1.468 -1.633
C 0.613 -1.452 0.816
C 0.195 -0.567 1.906
C -0.486 0.465 1.387
Br -1.251 1.897 2.319
H 1.074 1.663 -0.572
H -0.040 1.412 -1.926
H -0.505 2.458 -0.588
H -1.622 0.223 -0.408
H 0.946 -2.188 -1.744
H 0.319 -0.780 -2.366
H 1.173 -2.365 0.944
H 0.406 -0.728 2.952

Bond lengths, start to saddle to product (Å; atoms in order): C5-H16 1.09, 1.53, 2.27; C2-C7 3.63, 3.61, 1.50; C6-H16 2.09, 1.20, 1.08


C#C/C=C/C(Cl)OC=C → C#CC(/C=C/Cl)CC=O ([3,3] sigmatropic shift)

Reactant (Å):
C -0.241 -0.043 2.122
C 0.173 0.531 0.988
C 0.635 -0.278 -0.165
O 0.000 0.167 -1.312
C 0.138 -0.651 -2.407
C -0.197 -0.233 -3.620
C -0.688 0.690 3.257
C -1.076 1.282 4.235
Cl 2.436 -0.098 -0.334
H -0.242 -1.123 2.207
H 0.193 1.605 0.865
H 0.480 -1.345 -0.007
H 0.513 -1.644 -2.198
H -0.552 0.771 -3.789
H -0.114 -0.913 -4.452
H -1.418 1.810 5.090

Transition state (Å), 1.46 eV above it:
C -0.248 -0.142 0.924
C 0.947 0.536 0.757
C 2.016 -0.110 0.146
O 1.354 -0.201 -1.699
C 0.212 -0.780 -1.689
C -0.943 -0.127 -1.318
C -1.396 0.489 1.487
C -2.371 1.018 1.963
Cl 3.495 0.721 -0.079
H -0.243 -1.222 0.936
H 0.976 1.611 0.861
H 2.130 -1.180 0.194
H 0.180 -1.867 -1.815
H -0.962 0.951 -1.271
H -1.887 -0.654 -1.306
H -3.223 1.486 2.389

Product (Å), at -0.49 eV:
C -0.367 -0.162 0.352
C 0.954 0.521 0.585
C 2.045 -0.148 0.938
O 0.529 -0.161 -3.086
C 0.132 -0.655 -2.061
C -0.820 0.018 -1.107
C -1.384 0.360 1.267
C -2.218 0.818 2.007
Cl 3.565 0.619 1.195
H -0.246 -1.230 0.548
H 0.990 1.595 0.447
H 2.064 -1.216 1.098
H 0.453 -1.672 -1.769
H -0.904 1.073 -1.365
H -1.803 -0.444 -1.233
H -2.950 1.215 2.664

Bond lengths, start to saddle to product (Å; atoms in order): C3-O4 1.38, 1.96, 4.30; C1-C6 5.75, 2.35, 1.54